Computed reactions, easiest found (gas phase, no zero-point energy; reactants and products apart; closed-shell steps only; from a machine-learned potential)

Start: CCC(BO)C(C)=S

| product | barrier (kcal/mol) | reaction energy (kcal/mol) |
|---|---|---|
| BO.C/C=C/C(C)=S | 43.9 ± 0.6 | 30.9 ± 0.6 |
| CC[C@@H]1BO[C@]1(C)S | 60.6 ± 0.6 | 16.5 ± 0.6 |
| C=C(S)C(BO)CC | 64.3 ± 0.6 | 8.4 ± 0.6 |
| CBO.CCC=C=S | 70.2 ± 0.6 | 28.9 ± 0.6 |

Start: NC(=O)c1ccc(OC(F)(F)F)s1

| product | barrier (kcal/mol) | reaction energy (kcal/mol) |
|---|---|---|
| N=C(O)c1ccc(OC(F)(F)F)s1 | 45.8 ± 0.9 | 11.8 ± 0.9 |
| FC(F)(F)Oc1cccs1.N=C=O | 73.4 ± 0.9 | 17.0 ± 0.9 |
| N=C([O-])C1=[S+]C(OC(F)(F)F)=CC1 | 75.4 ± 0.9 | 63.4 ± 0.9 |
| O=C1N[C@@]12C=C[C@@H](OC(F)(F)F)S2 | 96.1 ± 0.9 | 50.3 ± 0.9 |
| NC(=O)C=C=CC(=S)OC(F)(F)F | 97.8 ± 0.9 | 36.9 ± 0.9 |

Start: O=NPSCO

| product | barrier (kcal/mol) | reaction energy (kcal/mol) |
|---|---|---|
| OCS/P=N/O | 36.7 ± 2.0 | -17.2 ± 2.0 |
| OC=S.ON=P | 37.9 ± 2.0 | 11.4 ± 2.0 |
| [O-]/[NH+]=P/SCO | 40.6 ± 2.0 | -11.6 ± 2.0 |
| OCSN1OP1 | 45.2 ± 2.1 | 5.7 ± 2.0 |
| C=O.O=NPS | 50.3 ± 2.0 | 19.3 ± 2.0 |

Start: C=C(O)C1=CSC1(S)CN

| product | barrier (kcal/mol) | reaction energy (kcal/mol) |
|---|---|---|
| C=C(O)/C(C=S)=C(\S)CN | 21.1 ± 0.7 | 1.4 ± 0.7 |
| C=C(O)/C(=C/S)C(=S)CN | 40.7 ± 0.7 | -0.2 ± 0.7 |
| C=C(O)C(C=S)C(=S)CN | 49.2 ± 0.7 | 4.4 ± 0.7 |
| C#CC(=C)O.NCC(=S)S | 79.8 ± 2.1 | 36.1 ± 0.7 |

Start: CS(=O)c1ccc(-c2cccs2)s1

| product | barrier (kcal/mol) | reaction energy (kcal/mol) |
|---|---|---|
| [CH2-][S+](O)c1ccc(-c2cccs2)s1 | 51.0 ± 0.9 | 27.7 ± 0.9 |
| C=S=O.c1csc(-c2cccs2)c1 | 75.4 ± 1.0 | 14.3 ± 0.9 |
| C[S+]1[C-]=CC(C(=S)c2cccs2)O1 | 104.9 ± 2.2 | 64.6 ± 0.9 |

Start: BC/C(Br)=C/CO

| product | barrier (kcal/mol) | reaction energy (kcal/mol) |
|---|---|---|
| OCCC1(Br)BC1 | 27.8 ± 0.5 | 9.7 ± 0.5 |
| OC[C@@H]1BC[C@H]1Br | 30.4 ± 0.5 | -6.7 ± 0.5 |

Start: CC1COC=C=C1P

| product | barrier (kcal/mol) | reaction energy (kcal/mol) |
|---|---|---|
| CC1COC=CC1=P | 27.5 ± 0.6 | -47.6 ± 0.6 |
| C=CC.O=CC#CP | 37.2 ± 0.6 | 2.9 ± 0.6 |
| C#C/C(P)=C\C.C=O | 37.8 ± 0.6 | 4.5 ± 0.6 |
| C#CC(=P)C(C)CO | 48.9 ± 0.6 | -14.6 ± 0.6 |
| C#C[C@@H](P)[C@@H](C)C=O | 50.0 ± 0.6 | -20.1 ± 0.6 |
| C=CCOCC#CP | 51.0 ± 0.6 | -0.7 ± 0.6 |

Start: CN[C@@]1(C)OC(=C=O)[C@H]1C

| product | barrier (kcal/mol) | reaction energy (kcal/mol) |
|---|---|---|
| C/N=C(\C)C(C)C(=O)C=O | 21.5 ± 0.7 | -31.3 ± 0.7 |

Start: C=C1CC1C(=S)SCO

| product | barrier (kcal/mol) | reaction energy (kcal/mol) |
|---|---|---|
| C=C1CC1C(=S)S.C=O | 28.1 ± 0.6 | 23.2 ± 0.6 |
| C=C1C[C@@H]1[C@]1(S)OCS1 | 56.6 ± 0.7 | 19.3 ± 0.7 |
| C=C1C/C1=C(\S)SCO | 61.8 ± 0.7 | 18.6 ± 0.6 |
| C=C1C[C@@H]1[C@@H]1SCOS1 | 79.1 ± 0.7 | 14.9 ± 0.6 |

Start: SC1=NN2CCN(C2)O1

| product | barrier (kcal/mol) | reaction energy (kcal/mol) |
|---|---|---|
| S=C1NN2CCN(C2)O1 | 27.0 ± 0.6 | -9.4 ± 0.6 |
| SC1=NN2CNC(C2)O1 | 54.2 ± 0.7 | -36.5 ± 0.6 |

Start: CC(N)CS.OBOC=S

| product | barrier (kcal/mol) | reaction energy (kcal/mol) |
|---|---|---|
| N[C@@H](CS)C[C@H](S)OBO | 69.5 ± 0.7 | -12.4 ± 0.7 |

Start: CS(=O)(=O)c1ccc(Br)s1

| product | barrier (kcal/mol) | reaction energy (kcal/mol) |
|---|---|---|
| C=S(=O)(O)c1ccc(Br)s1 | 64.7 ± 0.7 | 47.6 ± 0.7 |
| CC1(Br)C=CC(S(=O)[O-])=[S+]1 | 95.6 ± 0.7 | 28.1 ± 0.7 |
| CS(=O)(=O)c1csc(Br)c1 | 97.9 ± 0.7 | -0.9 ± 0.7 |
| CS(=O)(=O)C=C=CC(=S)Br | 103.3 ± 0.7 | 42.0 ± 0.7 |
| CS(=O)(=O)C(=S)C=C=CBr | 112.2 ± 0.7 | 47.8 ± 0.7 |